Brc1ccc[nH]1 with 16 partners: lowest computed barriers found (electronic energies, gas phase; reactants and products apart; ±0.6 kcal/mol)

borane: Br[BH2-]C1=[NH+]C=CC1, barrier 5 kcal/mol, ΔE -49 kcal/mol
phosphaethene: Br[C@@]12C=C[C@@H](N1)PC2, barrier 12 kcal/mol, ΔE -16 kcal/mol
dimethylborane: CB(C)C1C=C(Br)NC1, barrier 16 kcal/mol, ΔE -10 kcal/mol
formonitrile oxide: BrC1=C[C@@H]2ON=C[C@@H]2N1, barrier 18 kcal/mol, ΔE -24 kcal/mol
nitrone: CN(O)Cn1cccc1Br, barrier 19 kcal/mol, ΔE -19 kcal/mol
hydrogen chloride: BrC1=NCC=C1.Cl, barrier 21 kcal/mol, ΔE 11 kcal/mol
cyclopentadiene: Br[C@@]12C=C[C@@H](N1)[C@@H]1C=CC[C@@H]12, barrier 25 kcal/mol, ΔE -7 kcal/mol
1,3-butadiene: C=C[C@@H]1C[C@@H]2C=C[C@@]1(Br)N2, barrier 26 kcal/mol, ΔE -6 kcal/mol
vinyl alcohol: O[C@@H]1C[C@H]2C=C[C@]1(Br)N2, barrier 27 kcal/mol, ΔE -7 kcal/mol
hydroxyborane: OBC1C=C(Br)NC1, barrier 30 kcal/mol, ΔE -9 kcal/mol
furan: Br[C@@]12C=C[C@@H](N1)[C@H]1OC=C[C@H]12, barrier 31 kcal/mol, ΔE 5 kcal/mol
2-methoxybutadiene: COC1=CC[C@@H]2NC(Br)=C[C@@H]2C1, barrier 34 kcal/mol, ΔE -19 kcal/mol
acetic acid: CC(=O)OC1CC=C(Br)N1, barrier 35 kcal/mol, ΔE 3 kcal/mol
hydrogen sulfide: SC1(Br)C=CCN1, barrier 39 kcal/mol, ΔE 0 kcal/mol
pyridine: BrC1=C[C@@H]2[C@H](N1)[C@@H]1C=C[C@H]2N=C1, barrier 40 kcal/mol, ΔE 15 kcal/mol
methanol: BrC1C=CC=N1.CO, barrier 44 kcal/mol, ΔE 14 kcal/mol